Calculated relative energies of isomers, kcal/mol (gas phase, electronic energies; best shapes found; ±0.6 kcal/mol)

CC(N)=C=C(C)N < CC#CC(C)(N)N < C=C=[C-]C(C)(N)[NH3+]
0.0, 3.3, 55.0

N=C(N)C(Br)=C=C(S)Cl < NC(N)(Br)C(Cl)=C=C=S < N=C(N)C(Cl)(Br)C#CS
0.0, 2.5, 7.9

C/C=C\CC(O)C(C)=N < CC/C=C/C(O)C(C)=N < CC[C@@H]1C[C@@H](C(C)=N)O1
0.0, 0.2, 5.7

C=C/N=C/C(=N)OCN < N=C1OCN[C@@H]2C[C@H]1N2 < N=C(OCN)C1CC=N1 < NCO/C(N)=C1\CC=N1
0.0, 4.3, 7.3, 20.9

CC1(C)NC/C(=N\N)O1 < CC(=O)C/C(CN)=N/N < C=C(C)O/C(CN)=N/N
0.0, 0.6, 18.6

C=C1CC(C)(O)C(=O)N1 < C=C1CC(C)(O)C(O)=N1 < C#CCC(C)(O)C(N)=O < C#CCC(C)(O)C(=N)O
0.0, 14.2, 28.2, 44.1